Addition: 25 computed examples (electronic energies, gas phase; relative to separate molecules; closed-shell steps only; from a machine-learned potential)

(barrier, reaction energy; kJ/mol)
CBC.CC(=S)/N=C/Br | CB(C)SC(C)/N=C/Br | 20 ± 3 | -193 ± 3
C#CNC(=C)N.ClC1C=CC1 | C=C(N)N=C=C[C@@H]1C[C@H](Cl)C1 | 107 ± 3 | -182 ± 3
COCC(C)C.O=C(Br)C#CF | COC(/C(=C\F)C(=O)Br)C(C)C | 113 ± 4 | -253 ± 4
C1=CC2=C(CC2)O1.O=C=CC=S | O=C(C=C=S)C1COC2=C1CC2 | 115 ± 4 | -56 ± 4
C=COC(F)=S.CNC=N | C=COC(F)(S)N(C)C=N | 118 ± 3 | -40 ± 3
N/C=N/OC=O.NCC(=O)C=S | N=CN(OC=O)C(O)(C=S)CN | 120 ± 4 | -20 ± 4
CN1C=NC1O.NPC(N)=O | CN1C=N[C@H]1O[C@@](N)(O)PN | 127 ± 3 | 28 ± 3
CC#C/C=C/N.CNOC#CF | CNO/C=C(\F)C(C)=C=C=CN | 137 ± 4 | -256 ± 4
C=C1CNO1.C=CC1CSP1 | C[C@H](CC1=CNO1)[C@@H]1CSP1 | 149 ± 3 | -113 ± 3
C=C1CNO1.C=CC1CSP1 | CC1(C/C=C2\CSP2)CNO1 | 156 ± 3 | -124 ± 3
C/C(O)=N/CS.CC(=O)C=N | C[C@@](O)(/N=C\S)[C@@](C)(O)C=N | 159 ± 3 | -43 ± 3
C/C(C=N)=C\F.C=C(N)N(C)O | CN(O)C(=N)CC(C)(C=N)CF | 162 ± 4 | -118 ± 4
Cc1cnoc1O.SC1C=CC1 | C=C1C=NO[C@]1(O)[C@@H]1C[C@H](S)C1 | 163 ± 4 | -66 ± 4
C/C=C(/F)CS.N#CC1CP1 | C[C@H](C(=N)[C@@H]1CP1)/C(F)=C/S | 169 ± 3 | -46 ± 3
C#CNC(=C)N.ClC1C=CC1 | C#CN[C@](C)(N)[C@H]1C=C(Cl)C1 | 176 ± 3 | -102 ± 3
CB(N)CCO.COC(=O)SN | COC(O)(OCCB(C)N)SN | 179 ± 4 | 21 ± 4
C=C1CC1(C)N.O=c1o[nH]nc1Cl | C[C@]1(N)C=C1C[C@@]1(O)ONN=C1Cl | 183 ± 4 | 28 ± 4
CCC(Cl)=C=O.O=C(Br)/C=C\S | CC[C@](Cl)(C=O)[C@@H](C=S)C(=O)Br | 189 ± 9 | -95 ± 4
C/N=C/C(N)N.N/C(Br)=C/Cl | CN(CC(N)N)C(Cl)C(=N)Br | 192 ± 3 | -81 ± 3
C1ON2CN12.C=C(S)C=C=O | C/C(S)=C\C(=O)C1N2CON12 | 209 ± 3 | -130 ± 3
C=C1CC1CC.NNC(N)=S | CC[C@H]1C[C@@]1(C)N(N)C(N)=S | 222 ± 3 | -140 ± 3
BrCCC1=NC1.CN(O)C=O | CN(O)[C@H](O)[C@]1(CCBr)C=N1 | 239 ± 3 | -6 ± 3
CSC1(C)CO1.S=C1C2=CC12Br | CS[C@]1(C[C@H]2C3=C(S)[C@]32Br)CO1 | 264 ± 4 | -113 ± 4
CC1=NC1(C)C.O=c1soc2csson12 | CC1(C)N=C1CC1(O)SOc2csson21 | 292 ± 5 | -5 ± 5
C#CN(C)N=C.C=C=NC(F)F | C=NN(C)C(=C)C=C=NC(F)F | 313 ± 4 | -180 ± 4